Addition: 15 computed examples (gas phase, electronic energies; relative to separate molecules; closed-shell steps only; ±0.8 kcal/mol)

barrier, reaction energy in kcal/mol
- CO/N=C(/N)O.COC(Cl)N=O → COC(Cl)N(O)N(OC)C(N)=O: 21, -22
- CO/N=C(/N)O.COC(Cl)N=O → COC(Cl)N(O)N(OC)C(=N)O: 22, -1
- CC(C)S.CSN=C=S → CSNC(=S)SC(C)C: 30, -19
- CC/C(S)=C/S.F/C=C1\OC1F → CCC(=S)[C@@H](S)[C@H](F)[C@H]1O[C@H]1F: 24, -39
- CC1(PO)C=N1.NC1=COC1N → C[C@@]1(PO)N[C@@H]1[C@H]1O[C@@H](N)C1=N: 24, -44
- C1=NOCCC1.C[C@@H]1O[C@@H]1CO → C[C@@H]1O[C@@H]1CO[C@@H]1CCCON1: 47, -7
- CCCC#CS.N/C=C(/F)S → CCCC(=C=S)[C@@H](N)[C@@H](F)S: 13, -35
- C/[B-](C#[O+])=C\F.C=CNS → C/[B-](=C\F)C(=[OH+])C/C=N\S: 38, -3
- CN[SiH2]C#N.NC1=C(O)C1N → CN[SiH2]C(=N)[C@@]1(N)C(=O)[C@@H]1N: 24, -15
- CC(=N)CO.CC1(S)C=CN1 → C/C(CO)=N\[C@@H]1C[C@](C)(S)N1: 45, -27
- C/C(C=S)=C\N.O=C(Cl)C1=NOO1 → C[C@@](C=N)(C=S)[C@](O)(Cl)C1=NOO1: 17, 1
- C=C(F)CC=O.CSC(=S)CO → CSC(CO)SC/C(F)=C\C=O: 32, -13
- CC(=S)C1NP1.CC1SC1=C=O → C/C(SC(=O)[C@@H]1S[C@@H]1C)=C1\NP1: 25, -33
- C[SiH](C)N1N(O)N1F.O=C(F)/C=C/F → C[SiH](C)N1N(F)N1OC(F)CC(=O)F: 45, -23
- B/C(O)=C/C.CN(C=S)SS → B[C@@](O)(C=C)[C@@H](S)N(C)SS: 34, 4